Computed activation energies (gas phase, no zero-point energy; closed-shell steps only; from a machine-learned potential)

reaction, barrier (kJ/mol)
N#CC(O)(CBr)c1ccc(N)cc1 -> Nc1ccc(C(=O)CBr)cc1.[C-]#[NH+] | 252 ± 4
N#CC(O)(CBr)c1ccc(N)cc1 -> N#CC(=O)CBr.Nc1ccccc1 | 326 ± 4
N#CC(O)(CBr)c1ccc(N)cc1 -> N#CC(O)(CBr)C1=CCC(=N)C=C1 | 345 ± 4
CC(O)(F)C#N -> CC(=O)C#N.F | 197 ± 2
CC(O)(F)C#N -> CC(=O)F.[C-]#[NH+] | 249 ± 2
CC(O)(F)C#N -> CC1(O)N=C1F | 265 ± 2
CC(O)(F)C#N -> C#N.CC(=O)F | 276 ± 2
CC(O)(F)C#N -> C=C(F)C#N.O | 339 ± 2
CC(O)(F)C#N -> CC(O)=C=NF | 370 ± 2
CC(O)(F)C#N -> C.N#CC(=O)F | 388 ± 2
COCC(O)(C#N)Cc1ccc(F)cc1 -> C#N.COC/C(O)=C/c1ccc(F)cc1 | 358 ± 9
N#CC(O)CCC(=O)O -> N#CC1CCC(O)(O)O1 | 183 ± 3
N#CC(O)CCC(=O)O -> N#CC1CCC(=O)O1.O | 215 ± 3
N#CC(O)CCC(=O)O -> C=CC(=O)O.N=C=CO | 304 ± 3
N#CC(O)CCC(=O)O -> N#C/C=C\CC(=O)O.O | 318 ± 3
N#CC(O)CCC(=O)O -> CCC(O)C#N.O=C=O | 336 ± 3
N#CC(O)CCC(=O)O -> N#CC(O)CC=C=O.O | 342 ± 3
N#CC(O)CCC(=O)O -> O=CCCC(=O)O.[C-]#[NH+] | 367 ± 3
N#CC(O)CCC(=O)O -> CCC(=O)O.N#CC=O | 414 ± 3